Computed reactant, transition state and product (gas phase, no zero-point energy; ±0.6 kcal/mol)

O=C(F)C12CN1O2 → C=NC(=O)C(=O)F

9
reactant, positions in Å
O 1.63 -1.71 -0.94
C 0.84 -1.25 -0.19
F 0.44 -1.88 0.92
C 0.14 0.04 -0.31
C -0.94 0.72 0.41
N 0.46 1.24 0.41
O 0.51 1.07 -1.14
H -1.23 0.34 1.39
H -1.67 1.26 -0.18

9
transition state, 10.9 kcal/mol above the reactant
O 1.45 -1.81 -0.91
C 0.82 -1.17 -0.15
F 0.50 -1.63 1.08
C 0.26 0.19 -0.39
C -0.92 0.74 0.42
N 0.36 1.28 0.59
O 0.59 0.90 -1.41
H -1.17 -0.03 1.15
H -1.71 1.34 0.00

9
product, -69.2 kcal/mol relative to the reactant
O 2.16 -1.74 -0.50
C 1.36 -1.11 0.08
F 1.05 -1.34 1.36
C 0.51 0.03 -0.51
C -1.39 0.94 0.40
N -0.13 0.83 0.44
O 0.51 0.22 -1.69
H -2.01 0.38 -0.30
H -1.88 1.61 1.10

Changing bonds at start, saddle and product (Å; atoms numbered as listed): C4–C5 1.47, 1.53, 2.30; N6–O7 1.56, 2.05, 2.31


CC(CO)(CS)SN → C/C(=C/S)CO.[NH3+][S-]

19
reactant, positions in Å
C -1.06 0.91 -0.90
C -0.15 -0.09 -0.19
C -0.58 -1.53 -0.51
O -1.76 -1.89 0.17
C -0.17 0.21 1.30
S 0.57 -1.05 2.38
S 1.55 0.02 -0.84
N 1.89 1.66 -0.53
H -1.03 0.75 -1.98
H -2.08 0.77 -0.55
H -0.75 1.93 -0.68
H 0.23 -2.23 -0.27
H -0.78 -1.61 -1.58
H -1.51 -2.13 1.06
H 0.31 1.18 1.47
H -1.20 0.28 1.64
H 1.72 -1.15 1.70
H 2.70 1.74 0.07
H 2.05 2.17 -1.38

19
transition state, 46.4 kcal/mol above the reactant
C -1.54 0.65 -0.97
C -0.50 -0.08 -0.17
C -0.45 -1.58 -0.40
O -1.57 -2.20 0.22
C -0.14 0.46 1.07
S 0.43 -0.57 2.41
S 1.44 0.36 -1.54
N 2.01 1.31 -0.20
H -1.45 0.44 -2.03
H -2.53 0.32 -0.63
H -1.47 1.73 -0.83
H 0.49 -1.99 -0.03
H -0.53 -1.79 -1.46
H -1.39 -2.18 1.17
H 1.15 1.12 0.58
H -0.65 1.35 1.41
H 1.71 -0.72 2.05
H 2.90 1.00 0.16
H 2.06 2.30 -0.41

19
product, 31.5 kcal/mol relative to the reactant
C -1.95 0.75 -0.32
C -0.84 -0.09 0.25
C -0.68 -1.45 -0.37
O -1.87 -2.21 -0.21
C -0.11 0.36 1.29
S 1.26 -0.43 2.07
S 2.61 -0.37 -1.29
N 2.32 1.24 -0.52
H -1.73 1.01 -1.35
H -2.88 0.19 -0.32
H -2.09 1.67 0.25
H 0.18 -1.98 0.04
H -0.52 -1.36 -1.44
H -1.96 -2.42 0.72
H 1.32 1.35 -0.33
H -0.37 1.31 1.74
H 1.83 -0.92 0.94
H 2.80 1.30 0.37
H 2.63 1.99 -1.13

Changing bonds at start, saddle and product (Å; atoms numbered as listed): C2–S7 1.83, 2.42, 3.80; C5–H15 1.09, 1.52, 2.38; N8–H15 2.60, 1.18, 1.02